Loss of formaldehyde: 12 computed examples (gas phase, electronic energies; products apart, ions in contact; closed-shell steps only)

reaction energy, barrier in kcal/mol
- CPCCO → C=O.CPC: 17.6 ± 0.3, 92.6 ± 0.4
- CO[C@H]1C(=S)[C@@H]1OC → C=O.COC1C=C1S: 15.4 ± 0.6, 53.8 ± 0.6
- COC[O+]1CC1C(C)C → C=O.CC(C)C1C[O+]1C: 8.1 ± 0.4, 62.6 ± 0.4
- COC(=C=O)OC(C)=O → C=O.CC(=O)OC#CO: 42.1 ± 0.4, 70.2 ± 0.4
- C/C=C(\Br)C(=N)CO → C/C=C(\Br)C=N.C=O: 27.4 ± 0.6, 105.7 ± 0.6
- O=CCP → C=O.C=P: 33.0 ± 0.3, 67.7 ± 0.3
- COC(N)(N)N=O → C=O.NC(N)=NO: -8.9 ± 0.5, 34.5 ± 0.5
- C=C1C(=S)[C@H](C)[C@]1(N)OC → C=O.CC1=C(N)C(C)C1=S: -0.2 ± 0.7, 41.4 ± 0.7
- C#CC(O)(F)OCSO → C=O.OSC=C=C(O)F: 21.7 ± 0.6, 38.5 ± 0.6
- CS(=O)CP → C=O.CSP: -1.8 ± 0.3, 84.0 ± 0.4
- COC1(O)CNC=C1C → C=O.CC1=C(O)CNC1: 20.2 ± 0.6, 50.0 ± 0.7
- CS(=O)(=O)CPCCO → C=O.CPCS(C)(=O)=O: 18.5 ± 0.6, 91.1 ± 0.6